Addition, calculated barrier and reaction energy (electronic energies, gas phase; relative to separate molecules; closed-shell steps only; from a machine-learned potential)

barrier, reaction energy in eV
C=C=C=CN=C.CN=C1N(C)NN1C>>C=N/C=C\C(=C)C1(N=C)N(C)NN1C  1.67 ± 0.04  -1.32 ± 0.04
C/C=N\C=C/F.CCC(P)N=O>>C/C=N\C[C@@H](F)[C@@H](C)[C@H](P)N=O  3.64 ± 0.04  -1.03 ± 0.04
C=COC.COCc1ccco1>>CO/C=C1\OC=CC1CCOC  2.26 ± 0.02  -0.05 ± 0.02
CCO.COCCC(C)=O>>CCOC(C)(O)CCOC  1.61 ± 0.02  -0.42 ± 0.02
C=C=CNCN.O=CSN=C=S>>C=C(/C=[NH+]/CN)/C([S-])=N\SC=O  0.72 ± 0.04  -0.96 ± 0.04
C#CCOC.C=CC(=C)C>>C=CC(=C)C/C=C/COC  1.51 ± 0.02  -1.57 ± 0.02
C=COC.COCC(N)=O>>CO/C=C(\N)OC(C)OC  1.97 ± 0.03  0.30 ± 0.03
C=P.COCS(C)(=O)=O>>COC=S(C)(=O)OPC  1.89 ± 0.03  0.72 ± 0.03
C=CPC(=O)Cl.CP/C=C(/C)O>>C=C/P=C(\Cl)OC(C)(O)CPC  1.02 ± 0.04  0.08 ± 0.04
CC(=O)O.COCC(N)=O>>COCC(N)(O)OC(C)=O  0.47 ± 0.03  0.20 ± 0.03
Br.CC#CCOC>>C/C=C(/Br)COC  1.61 ± 0.02  -1.29 ± 0.02
C=CCCOC.O>>COCCCCO  2.61 ± 0.01  -0.61 ± 0.01
C=[N+]=[N-].COCS(C)(=O)=O>>C=NNC(OC)S(C)(=O)=O  2.44 ± 0.03  -0.82 ± 0.03
C=CC(=C)C.COCCCO>>C=C(C)CCOCCCOC  2.36 ± 0.02  -0.48 ± 0.02
C=CCCOC.[SiH4]>>COCCCC[SiH3]  2.60 ± 0.02  -1.30 ± 0.02